Calculated reactions (gas phase, no zero-point energy; relative to separate molecules; closed-shell steps only; machine-learned potential)

Reactant: CCC[C@@H]1OC=C[C@H]1C
Product: CCCC/C(C)=C\C=O
Barrier: 66.2 ± 0.5 kcal/mol

Reactant: CCC[C@@H]1OC=C[C@H]1C
Product: CCC/C=C(/C)CC=O
Barrier: 68.7 ± 0.4 kcal/mol

Reactant: CCC[C@@H]1OC=C[C@H]1C
Product: CCCC(C)/C=C\C=O
Barrier: 72.0 ± 0.4 kcal/mol

Reactant: CCC[C@@H]1OC=C[C@H]1C
Product: C[C@@H]1C[C@@H]2O[C@H]1C[C@H]2C
Barrier: 99.6 ± 0.4 kcal/mol


Reactant: C=CNP.CN1C=CSC1
Product: CN1CSCC1C/C=N/P
Barrier: 29.2 ± 0.7 kcal/mol

Reactant: C=CNP.CN1C=CSC1
Product: C=CNPC1CSCN1C
Barrier: 31.4 ± 0.7 kcal/mol

Reactant: C=CNP.CN1C=CSC1
Product: CN1CSCC1C/C=N\P
Barrier: 32.7 ± 0.7 kcal/mol

Reactant: C=CNP.CN1C=CSC1
Product: C=CN(P)C1CSCN1C
Barrier: 36.4 ± 0.7 kcal/mol

Reactant: C=CNP.CN1C=CSC1
Product: C=CNPC1CN(C)CS1
Barrier: 38.1 ± 0.7 kcal/mol


Reactant: C=CC(=C)C(N)C(=C)NC
Product: C=C1[C@@H](C)C/C(=N\C)[C@H]1N
Barrier: 55.8 ± 0.7 kcal/mol

Reactant: C=CC(=C)C(N)C(=C)NC
Product: C=C(NC)C1(N)C/C1=C/C
Barrier: 64.2 ± 2.1 kcal/mol

Reactant: C=CC(=C)C(N)C(=C)NC
Product: C=C(C=N)NC.C=CC=C
Barrier: 89.3 ± 0.7 kcal/mol


Reactant: C#CSCO
Product: C=C=S.C=O
Barrier: 30.2 ± 0.4 kcal/mol

Reactant: C#CSCO
Product: OCC=C=S
Barrier: 46.3 ± 0.4 kcal/mol

Reactant: C#CSCO
Product: C#CS.C=O
Barrier: 52.1 ± 0.4 kcal/mol


Reactant: C/C=C\N(C)COC
Product: C/C=C\N(C)C.C=O
Barrier: 67.2 ± 0.6 kcal/mol

Reactant: C/C=C\N(C)COC
Product: C.C=C/C=N/COC
Barrier: 70.6 ± 2.1 kcal/mol


Reactant: C/N=C(\C=C\OC)OC#CBr
Product: CN=C=CC(OC)C(Br)=C=O
Barrier: 29.5 ± 0.8 kcal/mol

Reactant: C/N=C(\C=C\OC)OC#CBr
Product: C=N/C(=C\COC)OC#CBr
Barrier: 44.0 ± 0.8 kcal/mol


Reactant: OC(F)SC=C=CF
Product: F/C=C\C=S.O=CF
Barrier: 23.1 ± 0.6 kcal/mol

Reactant: OC(F)SC=C=CF
Product: F.O=CSC=C=CF
Barrier: 38.3 ± 0.6 kcal/mol

Reactant: OC(F)SC=C=CF
Product: FC=C=CS.O=CF
Barrier: 46.9 ± 0.6 kcal/mol

Reactant: OC(F)SC=C=CF
Product: C#CCF.OC(F)=S
Barrier: 48.7 ± 0.6 kcal/mol


Reactant: CC(C)=COOC(C)C
Product: CC(C)=O.CC(C)C=O
Barrier: 11.5 ± 0.4 kcal/mol